Isomers by computed energy, kcal/mol (gas phase, electronic energies; best shapes found; from a machine-learned potential, ±0.6 kcal/mol)

CNC1=CC(C)(Br)C=C1 < CN=C=C1[C@@H](C)[C@@]1(C)Br < C=CC(C)(Br)C#CNC < CN=C=C1[C@@H](C)[C@]1(C)Br < C=CC(C)(Br)C1=CN1C
0.0, 41.5, 41.7, 41.8, 75.9

C[C@@H]1CC[Si@@H](C)C1 < CC1CC[SiH2]CC1 < CC1(C)CC[SiH2]C1 < C=CC(C)CC[SiH3]
0.0, 7.0, 8.6, 34.8

CNC(=O)C(=O)C(C)(C)CF < C/N=C(/O)C(=O)C(C)(C)CF < C/N=C1\OC1(O)C(C)(C)CF
0.0, 19.2, 43.6

CC(C)=C(S)C(N)=O < CC/C=C(/S)C(N)=O < CC1COC(N)=C1S < C[C@@H]1COC(=[NH2+])[C@H]1[S-] < C[C@@H]1COC(=[NH2+])[C@@H]1[S-] < CC(CO)C(S)=C=N
0.0, 2.8, 13.1, 22.1, 22.8, 39.0